Calculated reactions (electronic energies, gas phase; closed-shell steps only)

C=CC1(C2=CN2)OCO1
1. C=CC(=O)C1=CN1.C=O; barrier 29.7 ± 0.7 kcal/mol
2. C[C@H]1C2(OCO2)[C@]12C=N2; barrier 31.2 ± 0.6 kcal/mol
3. C=CC1=C2NC2OCO1; barrier 42.8 ± 0.7 kcal/mol

---

NC1(Br)C=CNCO1
1. [Br-].[NH2+]=C1C=CNCO1; barrier 4.0 ± 0.6 kcal/mol
2. C=O.N=C/C=C(/N)Br; barrier 41.5 ± 0.6 kcal/mol
3. BrC1=CC=NCO1.N; barrier 46.5 ± 0.6 kcal/mol

---

C=C=CP1CCC(=N)C1
1. C=C1C=PCCC(=C)N1; barrier 30.2 ± 0.7 kcal/mol
2. C=CC=P1=CC(=N)CC1; barrier 52.9 ± 2.1 kcal/mol
3. C=C=CP1C=C(N)CC1; barrier 66.4 ± 0.6 kcal/mol
4. C#C/C=P/CC(=N)CC; barrier 79.9 ± 0.6 kcal/mol
5. C=C=CP(CC)CC#N; barrier 95.7 ± 0.7 kcal/mol

---

CC1(C)CC(CC#N)O1
1. CC(C)(O)C/C=C\C#N; barrier 57.2 ± 0.6 kcal/mol
2. C=C(C)C.N#CCC=O; barrier 57.2 ± 0.6 kcal/mol
3. C=CCC#N.CC(C)=O; barrier 65.7 ± 0.6 kcal/mol
4. C=C=N.CC1(C)C=CO1; barrier 73.6 ± 0.6 kcal/mol
5. CC1(C)[CH-]C(CC#N)[OH+]1; barrier 93.6 ± 0.6 kcal/mol
6. CC1(C)CC(C=C=N)O1; barrier 93.8 ± 0.6 kcal/mol
7. CC(C)=CC(O)CC#N; barrier 103.3 ± 0.6 kcal/mol

---

CC/C(CO)=C(\C)C=O
1. CCC(=C\O)/C(C)=C\O; barrier 31.0 ± 0.4 kcal/mol
2. CCC1(/C(C)=C\O)CO1; barrier 33.0 ± 0.4 kcal/mol
3. CCC1=C(C)C(O)OC1; barrier 36.4 ± 0.4 kcal/mol
4. CCC1(CO)OC=C1C; barrier 46.4 ± 0.4 kcal/mol
5. CC[C@H](C=O)[C@H](C)C=O; barrier 68.0 ± 0.4 kcal/mol
6. C=C(CC)C(C)=C=O.O; barrier 83.4 ± 2.0 kcal/mol
7. C/C(=C\O)C1(CO)CC1; barrier 100.0 ± 0.4 kcal/mol

---

OC1=C[C@H]2CN[C@@H]1SC2
1. OC1=CC(CS)CN=C1; barrier 40.9 ± 2.1 kcal/mol
2. C=S.OC1=CNCC=C1; barrier 43.8 ± 0.6 kcal/mol
3. C=N.OC1=CSCC=C1; barrier 57.9 ± 0.7 kcal/mol
4. OC1=CNCC(C=S)C1; barrier 58.5 ± 0.6 kcal/mol
5. C=N[C@@H]1SCC=C[C@H]1O; barrier 76.5 ± 0.7 kcal/mol
6. O/C=C/C1CN=CSC1; barrier 79.5 ± 0.7 kcal/mol
7. O=C=CC1CNCSC1; barrier 88.2 ± 0.6 kcal/mol